Easiest reactions found, calculated (gas phase, no zero-point energy; reactants and products apart; closed-shell steps only; from a machine-learned potential)

product, barrier, reaction energy (kcal/mol)

From CN=C=C1NCCC1(C)S
C/N=C\[C@@]12NCC[C@]1(C)S2	33.3 ± 0.7	-15.9 ± 0.7
C[NH+]=C=C1NCCC1(C)[S-]	37.7 ± 0.7	31.5 ± 0.7  ([1,5] hydrogen shift)
C[N+]#C[C@@H]1NCC[C@@]1(C)[S-]	40.7 ± 0.7	31.6 ± 0.7  ([1,3] hydrogen shift)
C=C(S)CCNC#CNC	63.1 ± 0.7	30.2 ± 0.7
CCNC(=C=NC)C(C)=S	77.3 ± 0.7	2.6 ± 0.8

From C=C(C)N1C[C@@]2(CO2)[C@@]1(C)F
C=C(C)N1CC2(CO2)C1=C.F	41.5 ± 0.8	18.5 ± 0.8  (loss of hydrogen fluoride)
C=C(F)C1(CN=C(C)C)CO1	49.6 ± 0.8	-2.3 ± 0.8
C=C(C)N1C[C@H](C=O)[C@@]1(C)F	66.3 ± 2.1	-21.9 ± 0.8

From C/C=C/O.CN(C)C
CCC(O)CN(C)C	91.9 ± 0.6	-21.9 ± 0.6  (addition)